Calculated reactions (gas phase, no zero-point energy; products apart; closed-shell steps only; ±0.7 kcal/mol)

C[C@H]([SiH3])B1C[NH:1][C@@H:2](C)[C@@H:3]1C>>CC([SiH3])B(C/[N:1]=[CH:2]/C)[CH2:3]C
broken N1-H4, C2-C3; formed C3-H4
barrier 56.8 kcal/mol, ΔE = 9.0 kcal/mol

C[C@H]1[C@H](C)[NH:3][CH2:2][B:1]1[C@H](C)[SiH3]>>C[C@@H]([C@H](C)[N:3]=[CH2:2])[BH:1][C@H](C)[SiH3]
broken B1-C2, N3-H4; formed B1-H4
barrier 62.4 kcal/mol, ΔE = 21.2 kcal/mol

C[C@H]1[C@H](C)[NH:3][CH2:2][B:1]1[C@H](C)[SiH3]>>CC([SiH3])[BH-:1]1C(C)C(C)[N+:3]1=[CH2:2]
broken B1-C2, N3-H4; formed B1-N3, B1-H4
barrier 63.8 kcal/mol, ΔE = 14.4 kcal/mol


C[O:1][N:2](C)[CH2:3][C:4](=O)CO>>C[N:2]=[CH2:3].C[O:1][C:4](=O)CO
broken O1-N2, C3-C4; formed O1-C4
barrier 52.6 kcal/mol, ΔE = -27.6 kcal/mol

C[O:1][N:2](C)[CH2:3]C(=O)CO>>C/[N:2]=[CH:3]/C(=O)CO.C[OH:1]
broken O1-N2, C3-H4; formed O1-H4
barrier 53.1 kcal/mol, ΔE = -18.7 kcal/mol

C[O:1][N:2](CC(=O)CO)[CH3:3]>>C[OH:1].O=C(CO)C[N:2]=[CH2:3]
broken O1-N2, C3-H4; formed O1-H4
barrier 58.9 kcal/mol, ΔE = -15.0 kcal/mol

CO[N:1]([CH3:2])[CH2:3]C(CO)=[O:4]>>CO[N:1]=[CH2:2].OCC(=[CH2:3])[OH:4]
broken N1-C3, C2-H5; formed O4-H5
barrier 66.4 kcal/mol, ΔE = 20.6 kcal/mol